Computed reactions, easiest found (gas phase, no zero-point energy; products apart; closed-shell steps only; machine-learned potential, ±0.8 kcal/mol)

Start: CC#CCC(F)CC
* CC#C/C=C\CC.F, barrier 61.1 kcal/mol; energy change 12.7 kcal/mol
* C/C=C/F.C=C=CC, barrier 65.6 kcal/mol; energy change 30.3 kcal/mol
* C/C=C\F.C=C=CC, barrier 66.2 kcal/mol; energy change 29.6 kcal/mol
* CCC1C/C1=C(\C)F, barrier 79.2 kcal/mol; energy change 6.9 kcal/mol

Start: C[C@@H]1O[C@@H](N)[C@H](C)[C@@](C)(Cl)O1
* C[C@H](O)O[C@](C)(Cl)[C@@H](C)C=N, barrier 59.2 kcal/mol; energy change 13.9 kcal/mol
* C[C@H](N)O[C@](C)(Cl)[C@@H](C)C=O, barrier 78.2 kcal/mol; energy change 13.9 kcal/mol
* C=CO[C@](C)(Cl)[C@@H](C)[C@H](N)O, barrier 81.0 kcal/mol; energy change 26.0 kcal/mol
* C/C(Cl)=C(/C)[C@H](N)O[C@@H](C)O, barrier 92.5 kcal/mol; energy change 17.3 kcal/mol

Start: C#C/C(C)=C(/S)N1C=NOC1
* C#C/C(C)=C(/[S-])[NH+]1C=NOC1, barrier 32.0 kcal/mol; energy change 20.0 kcal/mol
* C#C/C(C)=C(/[S-])N1C=[NH+]OC1, barrier 44.8 kcal/mol; energy change 19.4 kcal/mol
* CC1=C=CN2OCN3[C@@H]2[C@@]13S, barrier 56.8 kcal/mol; energy change 50.7 kcal/mol
* C#C/C(C)=C(/S)N1[C]NOC1, barrier 61.5 kcal/mol; energy change 24.1 kcal/mol
* CC1=C=CCO/N=C\N=C\1S, barrier 61.7 kcal/mol; energy change 15.7 kcal/mol